Computed reactant, transition state and product (gas phase, no zero-point energy; ±2 kJ/mol)

C[C@](N)(CF)[C@](C)(N)CF → C[C@](N)(CF)[C@](C)([NH3+])[CH-]F ([1,3] hydrogen shift)

Start (Å)
C -0.356 -1.498 1.128
C 0.101 -0.719 -0.102
N -0.558 -1.329 -1.258
C 1.620 -0.826 -0.221
F 1.989 -2.167 -0.218
C -0.342 0.786 -0.009
C 0.005 1.412 1.341
N -1.778 0.951 -0.212
C 0.364 1.653 -1.043
F 0.215 1.154 -2.336
H -0.162 -2.557 0.980
H -1.426 -1.369 1.279
H 0.173 -1.185 2.025
H -0.343 -2.318 -1.277
H -0.211 -0.927 -2.119
H 2.138 -0.353 0.614
H 1.971 -0.406 -1.162
H 1.061 1.306 1.586
H -0.577 0.954 2.138
H -0.241 2.473 1.320
H -2.277 0.650 0.615
H -2.074 0.331 -0.958
H -0.080 2.646 -1.028
H 1.436 1.721 -0.850

Saddle point (Å), 274 kJ/mol above the start
C -0.358 -1.523 1.081
C 0.138 -0.722 -0.119
N -0.579 -1.221 -1.297
C 1.647 -0.889 -0.261
F 1.945 -2.245 -0.356
C -0.165 0.791 0.021
C 0.124 1.380 1.390
N -1.645 1.016 -0.269
C 0.382 1.774 -1.022
F 0.574 1.083 -2.273
H -0.190 -2.585 0.910
H -1.428 -1.369 1.227
H 0.165 -1.245 1.993
H -0.470 -2.225 -1.351
H -0.172 -0.817 -2.133
H 2.182 -0.502 0.606
H 2.002 -0.403 -1.167
H 1.149 1.174 1.690
H -0.542 0.986 2.157
H -0.000 2.463 1.341
H -2.251 1.096 0.539
H -1.961 0.271 -0.897
H -1.275 1.956 -0.827
H 1.376 2.136 -0.747

Product (Å), 262 kJ/mol from the start
C -0.363 -1.476 1.078
C 0.147 -0.687 -0.125
N -0.577 -1.183 -1.305
C 1.652 -0.879 -0.268
F 1.928 -2.243 -0.339
C -0.128 0.845 -0.007
C 0.139 1.417 1.375
N -1.653 0.968 -0.271
C 0.470 1.785 -1.017
F 0.609 1.061 -2.279
H -0.209 -2.541 0.912
H -1.431 -1.313 1.228
H 0.163 -1.202 1.990
H -0.503 -2.191 -1.347
H -0.148 -0.795 -2.138
H 2.194 -0.485 0.592
H 2.009 -0.414 -1.183
H 1.134 1.140 1.714
H -0.576 1.064 2.120
H 0.087 2.504 1.321
H -2.242 0.904 0.554
H -1.872 0.205 -0.932
H -1.689 1.890 -0.725
H 1.500 2.008 -0.716

Bond lengths, start to saddle to product (Å; atoms in order): C9–H23 1.09, 1.68, 2.18; N8–H23 2.53, 1.16, 1.03


CC(=O)/C(C)=C(/C)OO → C.Cc1ooc(=O)c1C (loss of methane)

Start (Å)
C -1.104 -1.937 -0.618
C -1.026 -0.480 -1.002
O -1.763 -0.017 -1.847
C 0.112 0.333 -0.462
C 0.817 1.156 -1.502
C 0.444 0.366 0.835
C 1.621 1.039 1.464
O -0.298 -0.224 1.841
O -1.719 -0.073 1.528
H -0.523 -2.492 -1.357
H -2.135 -2.275 -0.675
H -0.679 -2.134 0.361
H 0.079 1.764 -2.024
H 1.293 0.518 -2.249
H 1.568 1.812 -1.075
H 2.009 0.402 2.258
H 1.325 1.985 1.917
H 2.415 1.214 0.746
H -2.066 -0.759 2.112

Saddle point (Å), 250 kJ/mol above the start
C -1.110 -2.090 -0.308
C -1.235 -0.090 -0.678
O -2.065 0.084 -1.484
C 0.057 0.509 -0.365
C 0.882 0.946 -1.537
C 0.342 0.640 0.941
C 1.563 1.209 1.570
O -0.543 0.248 1.879
O -1.797 -0.089 1.234
H -0.482 -2.106 -1.195
H -2.065 -2.560 -0.531
H -0.572 -2.608 0.491
H 0.315 1.628 -2.169
H 1.176 0.093 -2.152
H 1.785 1.455 -1.211
H 1.958 0.501 2.297
H 1.313 2.127 2.098
H 2.329 1.417 0.830
H -1.481 -1.116 0.542

Product (Å), -102 kJ/mol from the start
C -0.699 -2.795 0.116
C -1.513 0.555 -0.517
O -2.274 0.323 -1.413
C -0.109 0.909 -0.482
C 0.722 1.055 -1.706
C 0.211 1.037 0.813
C 1.470 1.368 1.520
O -0.836 0.805 1.648
O -1.959 0.502 0.803
H -0.187 -2.153 -0.596
H -1.478 -3.348 -0.400
H 0.012 -3.489 0.556
H 0.323 1.836 -2.351
H 0.722 0.128 -2.278
H 1.750 1.305 -1.454
H 1.835 0.499 2.067
H 1.303 2.175 2.230
H 2.224 1.676 0.802
H -1.148 -2.188 0.896

Bond lengths, start to saddle to product (Å; atoms in order): C1–C2 1.51, 2.04, 3.50; O9–H19 0.96, 1.28, 2.81; C1–H19 3.13, 1.35, 1.09; C2–O9 2.66, 1.99, 1.39